Easiest calculated reactions found for C1=C(c2ccco2)C1, by partner (gas phase, electronic energies; relative to separate molecules; closed-shell steps only; from a machine-learned potential)

| partner | products | barrier (kcal/mol) | reaction energy (kcal/mol) |
|---|---|---|---|
| ozone | c1coc([C@]23C[C@H]2OOO3)c1 | 0.4 ± 0.4 | -71.2 ± 0.5 |
| nitrone | CN1C[C@]2(c3ccco3)C[C@@H]2O1 | 7.2 ± 0.8 | -51.0 ± 0.8 |
| diazomethane | c1coc([C@]23CN=N[C@H]2C3)c1 | 10.5 ± 0.8 | -59.4 ± 0.8 |
| formonitrile oxide | C1=NO[C@H]2C[C@@]12c1ccco1 | 11.1 ± 0.8 | -66.6 ± 0.8 |
| hydrogen bromide | BrC1(c2ccco2)CC1 | 13.6 ± 0.8 | -39.9 ± 0.7 |
| methyl azide | CN1N=N[C@H]2C[C@]21c1ccco1 | 14.1 ± 0.8 | -49.3 ± 0.8 |
| methylborane | CBC1C/C1=C1/CC=CO1 | 18.7 ± 0.7 | -33.6 ± 0.7 |
| pyridine | C1=C[C@H]2N=C[C@@H]1[C@H]1C[C@@]21c1ccco1 | 20.1 ± 1.0 | -23.3 ± 1.0 |
| formic acid | O=COC1(c2ccco2)CC1 | 24.5 ± 0.5 | -34.5 ± 0.4 |
| methylamine | C[NH2+]C1C[C-]1c1ccco1 | 27.8 ± 0.7 | 18.2 ± 0.7 |
| silane | [SiH3]C1C=COC1=C1CC1 | 33.4 ± 0.6 | -25.2 ± 0.6 |
| vinyl alcohol | O=CCC1(C2=CC2)CC=CO1 | 37.7 ± 0.5 | -10.1 ± 0.4 |
| methanol | CO[C@H]1C[C@@H]1c1ccco1 | 42.0 ± 0.4 | -38.2 ± 0.4 |
| hydroxylamine | NOC1(c2ccco2)CC1 | 42.8 ± 0.7 | -37.6 ± 0.7 |
| water | O[C@H]1C[C@@H]1c1ccco1 | 47.9 ± 0.4 | -33.2 ± 0.4 |